Calculated reaction path (gas phase, electronic energies; ±0.7 kcal/mol)

CP[C@@H]1N[C@]1(C)C(C)=O → C/P=C\N/C(C)=C(/C)O

21
reactant, positions in Å
C -1.889 -2.455 -0.265
P -1.594 -0.972 -1.314
C 0.219 -0.719 -1.080
N 1.026 -1.282 0.016
C 0.891 0.166 -0.065
C 2.125 0.926 -0.471
C -0.008 0.788 0.964
C -0.134 2.285 0.962
O -0.620 0.092 1.750
H -1.322 -3.294 -0.665
H -1.621 -2.293 0.776
H -2.948 -2.706 -0.318
H -2.070 -0.018 -0.389
H 0.751 -0.761 -2.025
H 0.399 -1.592 0.756
H 2.711 0.309 -1.149
H 2.746 1.157 0.395
H 1.873 1.858 -0.976
H 0.830 2.746 1.177
H -0.862 2.590 1.708
H -0.444 2.629 -0.025

21
transition state, 33 kcal/mol above the reactant
C -1.817 -2.566 -0.130
P -1.628 -1.151 -1.323
C 0.110 -0.845 -1.175
N 0.933 -1.222 -0.075
C 0.909 0.225 0.044
C 2.157 0.905 -0.433
C -0.115 0.896 0.720
C -0.095 2.381 0.908
O -1.193 0.270 1.069
H -1.181 -3.403 -0.415
H -1.620 -2.286 0.905
H -2.854 -2.896 -0.191
H -1.679 -0.153 0.065
H 0.667 -0.533 -2.050
H 0.345 -1.631 0.646
H 2.644 0.276 -1.176
H 2.859 1.035 0.392
H 1.956 1.878 -0.876
H 0.910 2.792 0.916
H -0.592 2.625 1.843
H -0.659 2.853 0.100

21
product, -3 kcal/mol relative to the reactant
C -1.216 -3.391 -0.660
P -1.472 -2.184 -2.043
C -0.876 -0.775 -1.327
N -0.393 -0.574 -0.051
C 0.472 0.545 0.208
C 1.906 0.375 -0.181
C -0.099 1.629 0.754
C 0.554 2.923 1.088
O -1.424 1.650 1.066
H -0.161 -3.482 -0.394
H -1.784 -3.113 0.229
H -1.560 -4.371 -0.984
H -1.772 0.777 0.840
H -0.899 0.134 -1.919
H -0.166 -1.419 0.452
H 1.989 0.166 -1.249
H 2.348 -0.474 0.347
H 2.505 1.253 0.044
H 1.613 2.923 0.855
H 0.423 3.132 2.150
H 0.070 3.728 0.536

Changing bonds at start, saddle and product (Å; atoms numbered as listed): P2–H13 1.41, 1.71, 4.14; C3–C5 1.51, 1.81, 2.43; O9–H13 2.59, 1.19, 0.97


CC(=O)N/C=C/O[Si](C)(C)C → CC(=O)/N=C\CO[Si](C)(C)C

26
reactant, positions in Å
C 1.868 0.045 0.458
C 0.658 -0.095 -0.090
O 0.210 0.860 -0.955
Si -1.410 1.107 -1.237
C -2.209 -0.496 -1.744
C -1.460 2.355 -2.606
C -2.206 1.753 0.315
N 2.497 -0.850 1.340
C 1.984 -2.018 1.816
C 2.908 -2.802 2.716
O 0.870 -2.418 1.527
H 2.458 0.919 0.221
H 0.025 -0.947 0.108
H -2.204 -1.227 -0.936
H -1.696 -0.936 -2.600
H -3.249 -0.326 -2.026
H -0.961 1.975 -3.497
H -0.965 3.278 -2.309
H -2.491 2.597 -2.873
H -3.283 1.870 0.188
H -1.791 2.722 0.593
H -2.041 1.067 1.147
H 3.420 -0.600 1.641
H 3.289 -3.658 2.159
H 2.332 -3.179 3.556
H 3.750 -2.220 3.083

26
transition state, 71 kcal/mol above the reactant
C 1.752 0.099 0.835
C 0.616 -0.088 0.061
O 0.040 0.993 -0.463
Si -1.592 1.196 -0.817
C -2.430 -0.460 -0.843
C -1.643 2.034 -2.467
C -2.266 2.282 0.527
N 2.763 -0.859 1.327
C 2.507 -2.172 1.034
C 3.632 -3.091 1.441
O 1.479 -2.605 0.509
H 2.085 1.121 0.948
H 0.175 -1.060 -0.098
H -2.366 -0.964 0.122
H -2.005 -1.120 -1.599
H -3.488 -0.328 -1.076
H -1.263 1.381 -3.252
H -1.039 2.941 -2.459
H -2.665 2.314 -2.725
H -3.323 2.502 0.368
H -1.725 3.228 0.563
H -2.166 1.801 1.501
H 1.544 -0.395 1.894
H 3.656 -3.946 0.771
H 3.440 -3.453 2.451
H 4.587 -2.574 1.441

26
product, 9 kcal/mol relative to the reactant
C 2.068 0.344 0.840
C 0.610 0.059 0.612
O 0.188 0.815 -0.499
Si -1.406 0.935 -0.933
C -2.118 -0.769 -1.173
C -1.398 1.896 -2.518
C -2.355 1.831 0.395
N 2.914 -0.415 1.405
C 2.491 -1.655 1.925
C 3.213 -2.829 1.332
O 1.680 -1.739 2.820
H 2.406 1.313 0.479
H 0.449 -1.011 0.454
H -2.132 -1.335 -0.240
H -1.544 -1.338 -1.905
H -3.147 -0.707 -1.530
H -0.840 1.369 -3.291
H -0.939 2.875 -2.378
H -2.415 2.051 -2.882
H -3.402 1.938 0.110
H -1.949 2.830 0.560
H -2.330 1.296 1.346
H 0.064 0.336 1.521
H 3.098 -2.825 0.249
H 2.821 -3.751 1.751
H 4.277 -2.739 1.544

Changing bonds at start, saddle and product (Å; atoms numbered as listed): N8–H23 1.00, 1.42, 2.95; C2–H23 3.30, 2.08, 1.10